Loss of acetylene: 6 computed examples (gas phase, no zero-point energy; products apart; closed-shell steps only; ±0.6 kcal/mol)

reaction energy in kcal/mol
C#CC(C)(C=C)CS>>C#C.C=C=C(C)CS  36.1
C=C/N=C/OC=C>>C#C.C=C/N=C/O  28.9
C=C/N=C/OC=C>>C#C.C=CNC=O  17.7
C=CN(CS)C(=O)SC>>C#C.CS/C(O)=N\CS  53.8
C=CC/C=C(/Br)OC>>C#C.C=CC(Br)OC  37.0
C=CC(C=O)CCF>>C#C.O/C=C/CCF  45.5